Loss of hydrogen fluoride, calculated (gas phase, electronic energies; products apart; closed-shell steps only; machine-learned potential, ±0.03 eV)

(barrier, reaction energy; eV)
CP1C=NC1=C=C(N)F>>CP1C=NC1=C=C=N.F  1.94  +0.64
CC=C=NCC(=N)F>>CC=C=NC=C=N.F  2.84  +1.31
C=NCC(F)CC>>C=N/C=C\CC.F  2.73  +0.51
C=C(F)C(=N)C(C)C>>C#CC(=N)C(C)C.F  3.28  +1.19
C/N=C(/C)OCC(C)(N)F>>C=C(N)CO/C(C)=N\C.F  2.00  +0.85
CC[C@H](F)[C@@](F)(Br)[C@H](C)Cl>>CC/C(F)=C(\Br)C(C)Cl.F  3.11  +0.57
CCC1(F)CCC(O)=C1N=O>>CCC1=CCC(O)=C1N=O.F  2.76  +0.55
O[C@H]1NC[C@@H](F)C1=S>>F.N=CCC(=S)C=O  2.61  +0.53
C#CCCC(F)NOC>>C#CCC/C=N/OC.F  2.17  +0.23
C#CC(=O)CC(O)F>>C#CC(=O)CC=O.F  2.10  +0.64